Easiest computed reactions found for N#C/C=C/N, by partner (gas phase, electronic energies; reactants and products apart; machine-learned potential, ±0.6 kcal/mol)

- silane → NCC=C=N[SiH3] (barrier 49.5 kcal/mol, reaction energy -9.8 kcal/mol)
- 1,3-butadiene → N#C[C@H]1CC=CC[C@@H]1N (barrier 24.0 kcal/mol, reaction energy -37.6 kcal/mol)
- formonitrile oxide → N#C[C@H]1C=NO[C@@H]1N (barrier 12.9 kcal/mol, reaction energy -38.9 kcal/mol)
- performic acid → N#C[C@H]1O[C@@H]1N.O=CO (barrier 17.1 kcal/mol, reaction energy -42.4 kcal/mol)
- hydrogen cyanide → N#CC(C=N)C=N (barrier 28.0 kcal/mol, reaction energy -0.3 kcal/mol)
- water → N#CCC(N)O (barrier 47.3 kcal/mol, reaction energy -11.6 kcal/mol)
- imidazole → N#C[C@H](C=N)[C@@H]1CN=CN1 (barrier 44.5 kcal/mol, reaction energy 0.8 kcal/mol)